Isomers, calculated energies in kJ/mol (electronic energies, gas phase; best shapes found; machine-learned potential, ±3 kJ/mol)

CC1=C(C(C)C)NBN1 < CC(C)=C=C(C)NBN < CC1=N[BH2-][NH+]=C1C(C)C < CC(C)C1=[NH+][BH-]=NC1C < C=C1[NH2+]BN[C-]1C(C)C
0, 121, 164, 177, 324